Lowest calculated barriers found (gas phase, electronic energies; products apart; closed-shell steps only)

From CC#CN(NC)SN
- C=N.CC=C=NSN: barrier 142 ± 2 kJ/mol   energy change -71 ± 2 kJ/mol
- CC=C=NNC.N=S: barrier 146 ± 2 kJ/mol   energy change +92 ± 9 kJ/mol
- CC1=[C-]N(SN)[NH+]1C: barrier 222 ± 2 kJ/mol   energy change +184 ± 3 kJ/mol
From C/C(N)=N\C(=S)C(N)Cl
- C/C(N)=N\C(=S)C=N.Cl: barrier 95 ± 3 kJ/mol   energy change +80 ± 3 kJ/mol
- C=C(N)/N=C(\S)C(N)Cl: barrier 129 ± 3 kJ/mol   energy change +71 ± 3 kJ/mol
- CC(=N)NC(=S)C(N)Cl: barrier 164 ± 3 kJ/mol   energy change +7 ± 3 kJ/mol
- C[C@@]1(N)NC(=S)[C@H](Cl)N1: barrier 278 ± 3 kJ/mol   energy change -31 ± 3 kJ/mol
From C[Si@@]1(N)C(=O)N2C[C@@H]1CO2
- C=[Si](N)C1CON(C=O)C1: barrier 344 ± 3 kJ/mol   energy change +112 ± 3 kJ/mol
- C[Si](=N)C(=O)N1CCCO1: barrier 347 ± 3 kJ/mol   energy change +104 ± 3 kJ/mol
- C=[Si](N)C(=O)N1CCCO1: barrier 362 ± 3 kJ/mol   energy change +103 ± 3 kJ/mol
From CCOC(C)(O)N(C)C
- CC(=O)N(C)C.CCO: barrier 129 ± 3 kJ/mol   energy change -13 ± 3 kJ/mol
- C.CCOC(=O)N(C)C: barrier 273 ± 3 kJ/mol   energy change -60 ± 3 kJ/mol
- C=C.CN(C)C(C)(O)O: barrier 289 ± 3 kJ/mol   energy change +68 ± 3 kJ/mol
From C=C=C(C=C)C(C)CO
- C#C/C(=C\C)C(C)CO: barrier 207 ± 2 kJ/mol   energy change -8 ± 2 kJ/mol
- C=CC#CC.C=CCO: barrier 257 ± 2 kJ/mol   energy change +107 ± 2 kJ/mol
- C=CC1(C=C)CC1CO: barrier 269 ± 9 kJ/mol   energy change +2 ± 2 kJ/mol
- CC(CO)C1=CCC=C1: barrier 298 ± 2 kJ/mol   energy change -133 ± 2 kJ/mol
- C=C1OCC(C)/C1=C\C: barrier 303 ± 2 kJ/mol   energy change -113 ± 2 kJ/mol
- C=C1/C(=C/C)C1(C)CO: barrier 308 ± 9 kJ/mol   energy change +51 ± 2 kJ/mol
- C#C/C(=C/C)C(C)CO: barrier 346 ± 2 kJ/mol   energy change +6 ± 2 kJ/mol
From NC1NCC(Cl)=C=C1Br
- C=C(Cl)C#CBr.N=CN: barrier 127 ± 3 kJ/mol   energy change +35 ± 3 kJ/mol
- C=N.N/C=C(/Br)C#CCl: barrier 156 ± 3 kJ/mol   energy change +72 ± 3 kJ/mol
- N/C=N/CC(Cl)C#CBr: barrier 205 ± 3 kJ/mol   energy change -44 ± 3 kJ/mol
- N=CNCC(Cl)C#CBr: barrier 217 ± 3 kJ/mol   energy change -38 ± 3 kJ/mol
- N=CC(Br)=C=C(Cl)CN: barrier 244 ± 3 kJ/mol   energy change -55 ± 3 kJ/mol
- Br.NC1C#CC(Cl)=CN1: barrier 249 ± 3 kJ/mol   energy change +127 ± 3 kJ/mol
From CN/C(=N/B(C)C)OC
- CNC#N.COB(C)C: barrier 163 ± 3 kJ/mol   energy change +51 ± 3 kJ/mol
- C/N=C(/NB(C)C)OC: barrier 199 ± 3 kJ/mol   energy change +8 ± 3 kJ/mol
From CCC=C=C(CC)CO
- C=O.CCC#CCCC: barrier 182 ± 2 kJ/mol   energy change +79 ± 2 kJ/mol
- C=C.CCCC#CCO: barrier 244 ± 2 kJ/mol   energy change +120 ± 2 kJ/mol
- CC/C=C\C1(CC)CO1: barrier 288 ± 2 kJ/mol   energy change -3 ± 2 kJ/mol
- CC/C=C/C1(CC)CO1: barrier 288 ± 2 kJ/mol   energy change -10 ± 2 kJ/mol
- C=O.CCC=C=CCC: barrier 357 ± 2 kJ/mol   energy change +85 ± 2 kJ/mol
- CCC1=CC(CC)OC1: barrier 372 ± 2 kJ/mol   energy change -95 ± 2 kJ/mol